Calculated reaction energies (electronic energies, gas phase; machine-learned potential, ±1.1 kJ/mol)

reactant: CC1(C)C2=CC21
product: C[C@@]12C=C[C@@H]1C2
reaction energy: -115 kJ/mol